Computed reactions, easiest found (electronic energies, gas phase; relative to separate molecules; products apart, ions in contact)

product, barrier, reaction energy (eV)

Start: CCC(=O)C1(Br)CCN1O
CC/C(O)=C(\Br)CCN=O	1.59 ± 0.03	+0.54 ± 0.03
BrC1=NCC1.CCC(=O)O	2.52 ± 0.03	-1.24 ± 0.03
CCC(=O)C1(Br)CC=N1.O	2.96 ± 0.03	-0.78 ± 0.03
C/C=C(\O)C1(Br)CCN1O	3.53 ± 0.03	+0.49 ± 0.03

* * *

Start: BC12NN1C(Br)(Br)C2=O
BC(=C=O)NN=C(Br)Br	0.78 ± 0.03	-1.24 ± 0.03
BC1(NBr)N=C(Br)C1=O	2.40 ± 0.09	-0.46 ± 0.03
BC1(C=O)N=[N+]1[C-](Br)Br	2.48 ± 0.03	+0.95 ± 0.03

* * *

Start: C/C=N\C1=COCS1
C=C/N=C1\COCS1	1.65 ± 0.02	-0.11 ± 0.02

* * *

Start: C=C(CSCO)C(C)Br
C=C(C)C(C)Br.OC=S	1.80 ± 0.03	+0.32 ± 0.03
Br.C=CC(=C)CSCO	2.17 ± 0.03	+0.97 ± 0.03
C=C(CS)C(C)Br.C=O	2.35 ± 0.03	+0.84 ± 0.03
C[C@H](Br)[C@H]1COCSC1	2.88 ± 0.03	-0.38 ± 0.03
C[C@H](Br)[C@@H]1COCSC1	3.00 ± 0.03	-0.40 ± 0.03

* * *

Start: NO[C@H]1OC=C[C@@H](S)O1
NOC=O.O=C/C=C/S	1.23 ± 0.03	-0.05 ± 0.03
NOC(O)O/C=C\C=S	1.89 ± 0.03	+0.04 ± 0.03
S[C@@H]1C[C@@H]2NO[C@H](O1)O2	2.46 ± 0.03	-0.62 ± 0.03
NS.O=C/C=C\OC=O	2.97 ± 0.09	-0.93 ± 0.03
NOC1OC=C=CO1.S	3.03 ± 0.03	+2.76 ± 0.03
N.O=C1OC=CC(S)O1	3.54 ± 0.03	-1.98 ± 0.03

* * *

Start: C[Si](C)(CN)C(N)N
C[Si](C)(C=N)CN.N	2.37 ± 0.02	+0.53 ± 0.02
C[Si](C)(N)CC(N)N	3.50 ± 0.03	-1.38 ± 0.02
C.C[Si@]1(CN)N[C@@H]1N	3.64 ± 0.02	+1.20 ± 0.02
C=[Si](C)C(N)N.CN	3.94 ± 0.02	+2.26 ± 0.02
C[Si](C)(C=N)C(N)N.[H][H]	4.61 ± 0.02	+1.36 ± 0.02

* * *

Start: O[C@H]1CC[C@H]2C[C@@]2(O)S1
O=CCC[C@H]1C[C@@]1(O)S	2.03 ± 0.03	+0.26 ± 0.03
C[C@@H]1CC[C@H](O)SC1=O	2.39 ± 0.09	-1.31 ± 0.03
O=C1C[C@@H]1CC[C@H](O)S	2.42 ± 0.03	+0.79 ± 0.03
O=C1CCCCC(O)S1	2.97 ± 0.03	-1.15 ± 0.03
OC1=C[C@@H]1CC[C@H](O)S	3.47 ± 0.03	+1.76 ± 0.03
O.OC1CCC2=C(C2)S1	3.52 ± 0.03	+1.64 ± 0.03
O.O[C@H]1CC[C@H]2C=C2S1	3.67 ± 0.03	+1.71 ± 0.03

* * *

Start: C=C(C)SC(N)N
CC(C)=S.N=CN	1.18 ± 0.02	+0.22 ± 0.02
C=C(C)[S-].NC=[NH2+]	1.30 ± 0.02	+0.50 ± 0.02
C=C(C)N.NC=S	2.45 ± 0.02	+0.16 ± 0.02
C=C(C)S.N=CN	2.51 ± 0.02	+0.41 ± 0.02
CC1(C)NC(N)S1	3.01 ± 0.02	-0.12 ± 0.02

* * *

Start: CC(=O)SN=O.CSN=C=O
C=C(O/C(O)=N\SC)SN=O	1.92 ± 0.04	+0.64 ± 0.03

* * *

Start: C=C/C=C(\S)NN
C/C=C\C(=S)NN	0.86 ± 0.02	-0.70 ± 0.02
C=CCC(=S)NN	1.94 ± 0.02	-0.63 ± 0.02
NNC(=S)C1CC1	2.12 ± 0.09	-0.36 ± 0.02
C/C=C\C1(S)NN1	3.41 ± 0.02	+0.44 ± 0.02

* * *

Start: C[C@H]1[C@@H]2N1[C@]2(Cl)CCl
C/C=N/C=C(/Cl)CCl	1.27 ± 0.02	-1.62 ± 0.02

* * *

Start: CC(Cl)=C=O.O=C=C1NCN1
C/C(Cl)=C(/O)C(=O)C1=NCN1	0.04 ± 0.03	-2.63 ± 0.03
C/C(Cl)=C1/OC2(NCN2)C1=O	0.09 ± 0.03	-2.14 ± 0.03